Addition, calculated barrier and reaction energy (gas phase, electronic energies; relative to separate molecules; closed-shell steps only; from a machine-learned potential, ±0.8 kcal/mol)

(barrier, reaction energy; kcal/mol)
C/C=C1\CB1C.OCCN=C=S | CB1C=C1C(C)S/C=N/CCO | 33.1 | -20.4
C=P.CC(=O)CC(=O)F | CPO/C(C)=C/C(=O)F | 21.5 | -30.1
C=CC(=C)OC.NCCC(=O)F | C=C(CCO/C(F)=C\CN)OC | 49.8 | +13.0
C=CO.O=C(F)C[SiH3] | O=CCOC(F)C[SiH3] | 60.9 | +2.0
C1=CCC=C1.CC#CCC(=O)F | C=C=C(CC(=O)F)C1C=CCC1 | 34.9 | -19.1
Nc1ccccc1.O=C(F)CS | N=C1C=CC=C[C@@H]1O[C@H](F)CS | 67.1 | +33.0